Calculated reactions (gas phase, no zero-point energy; relative to separate molecules; ±0.9 kcal/mol)

**O=C1C2C3(F)N=P123**

| product | barrier (kcal/mol) | kind |
|---|---|---|
| FC12C=P1=N2.[C-]#[O+] | 20 | retro-[2+1] cycloaddition |
| O=C=C1[PH]2=NC12F | 33 |  |
| O=C=CP1N=C1F | 51 |  |

**C=C1PC1O.C=Cc1cc(=O)so1**

| product | barrier (kcal/mol) | kind |
|---|---|---|
| C[C@H](CC1=P[C@@H]1O)c1cc(=O)so1 | 20 | addition |
| C[C@H](CC1=P[C@H]1O)c1cc(=O)so1 | 20 | addition |
| O=C1SOC2=CCC[C@]3(P[C@H]3O)[C@H]12 | 21 | [4+2] cycloaddition |
| O=C1SOC2=CC[C@]3(C[C@H]12)P[C@H]3O | 22 | [4+2] cycloaddition |
| O=C1SOC2=CC[C@]3(C[C@@H]12)P[C@H]3O | 23 | [4+2] cycloaddition |
| O=c1cc(CCCC2=PC2O)os1 | 23 | addition |
| C=C[C@H]1OSC(=O)[C@@H]1CC1=P[C@@H]1O | 34 | addition |